Calculated reaction energies (gas phase, no zero-point energy; products apart; ±0.6 kcal/mol)

From CCC(=O)C(N)NP
1. CCC(=O)/C=N/P.N; ΔE 15 kcal/mol  (loss of ammonia)
2. CC[C@]1(O)PN[C@@H]1N; ΔE 10 kcal/mol
3. CCC(=O)C=N.NP; ΔE 17 kcal/mol
4. CC/C(O)=C(\N)NP; ΔE 8 kcal/mol  ([1,3] hydrogen shift)
5. C/C=C(\O)C(N)NP; ΔE 8 kcal/mol  ([1,3] hydrogen shift)